Calculated start, saddle point and product (gas phase, electronic energies; ±0.6 kcal/mol)

FC(F)(F)/C(=C/Br)C1CC1 → C=C/C=C(\CBr)C(F)(F)F

16
reactant, positions in Å
C 1.46 -0.94 0.72
C 1.73 0.53 0.57
C 0.67 -0.13 -0.28
C -0.78 0.15 -0.14
C -1.53 0.40 0.93
C -1.50 0.12 -1.46
F -2.81 0.37 -1.37
F -1.37 -1.07 -2.05
F -0.99 1.03 -2.30
Br -0.95 0.49 2.72
H 2.17 -1.64 0.31
H 0.95 -1.26 1.61
H 2.63 0.83 0.05
H 1.41 1.18 1.36
H 0.96 -0.28 -1.31
H -2.59 0.58 0.85

16
transition state, 56 kcal/mol above the reactant
C 1.47 -0.37 0.41
C 2.12 0.69 1.13
C 0.56 0.06 -0.69
C -0.75 -0.11 -0.44
C -1.14 -0.60 0.88
C -1.82 0.15 -1.45
F -2.65 1.13 -1.06
F -2.57 -0.94 -1.64
F -1.32 0.50 -2.64
Br -1.08 0.62 2.31
H 2.18 -1.14 0.07
H 0.72 -0.94 1.08
H 3.07 0.54 1.62
H 1.64 1.65 1.24
H 0.93 0.48 -1.61
H -1.91 -1.35 1.01

16
product, -10 kcal/mol relative to the reactant
C 1.89 -0.18 -0.03
C 2.10 0.19 1.24
C 0.68 0.06 -0.81
C -0.59 0.00 -0.39
C -1.03 -0.39 0.97
C -1.70 0.24 -1.37
F -2.56 1.17 -0.94
F -2.42 -0.89 -1.55
F -1.27 0.62 -2.57
Br -1.37 1.15 2.13
H 2.69 -0.67 -0.57
H -0.26 -0.97 1.48
H 3.04 -0.02 1.72
H 1.36 0.74 1.81
H 0.84 0.28 -1.86
H -1.97 -0.94 0.95

Bond lengths, start to saddle to product (Å; atoms in order): C1–H12 1.08, 1.16, 2.74; C2–C3 1.51, 2.48, 2.50; C5–H12 3.06, 1.90, 1.08


CS/C(N)=N\CN → CSC(=N)NCN ([1,3] hydrogen shift)

16
reactant, positions in Å
C 1.14 -1.71 1.95
S 0.82 -1.22 0.25
C -0.26 0.18 0.41
N -0.66 0.52 1.70
N -0.61 0.89 -0.58
C -0.07 0.58 -1.90
N -0.47 1.51 -2.92
H 1.93 -2.44 1.90
H 0.27 -2.17 2.41
H 1.47 -0.86 2.54
H -0.91 -0.25 2.29
H -1.37 1.23 1.67
H -0.40 -0.42 -2.20
H 1.03 0.56 -1.86
H -1.48 1.55 -2.95
H -0.17 2.44 -2.66

16
transition state, 44 kcal/mol above the reactant
C 0.60 -2.18 1.85
S 0.39 -1.56 0.18
C -0.14 0.06 0.51
N -0.43 0.62 1.68
N -0.29 1.01 -0.40
C 0.36 1.06 -1.70
N -0.50 1.50 -2.77
H 1.12 -3.14 1.76
H -0.36 -2.34 2.34
H 1.21 -1.49 2.43
H -0.86 0.07 2.41
H -0.63 1.60 0.77
H 0.75 0.08 -1.95
H 1.20 1.75 -1.65
H -1.32 0.91 -2.82
H -0.84 2.44 -2.58

16
product, 1 kcal/mol relative to the reactant
C 0.53 -2.20 1.82
S 0.42 -1.40 0.22
C -0.18 0.21 0.71
N -0.45 0.60 1.89
N -0.42 1.05 -0.35
C 0.32 1.04 -1.61
N -0.47 1.42 -2.76
H 0.91 -3.20 1.62
H -0.45 -2.28 2.29
H 1.23 -1.68 2.47
H -0.33 -0.13 2.58
H -0.68 1.96 -0.01
H 0.70 0.03 -1.77
H 1.18 1.71 -1.56
H -1.31 0.86 -2.81
H -0.75 2.39 -2.69

Changing bonds at start, saddle and product (Å; atoms numbered as listed): N4–H12 1.01, 1.35, 2.36; N5–H12 2.40, 1.35, 1.01